Computed reactions and their energies (electronic energies, gas phase; relative to the pair in contact; products in contact; closed-shell steps only; from a machine-learned potential)

Reactions of C#CCCOO.[Br-]
  C#CCCO.[O-]Br   reaction energy 11 ± 2 kJ/mol
  C#CCC=O.O.[Br-]   reaction energy -254 ± 2 kJ/mol  (loss of water)
  OOCCBr.[C-]#C   reaction energy 281 ± 2 kJ/mol  (substitution at carbon)

Reactions of COCOO.[BH4-]
  COCO.[BH3-]O   reaction energy -380 ± 2 kJ/mol

Reactions of O=P([O-])(O)O.O=[N+]([O-])c1ccc(COO)cc1
  O=NO.O=P([O-])(O)Oc1ccc(COO)cc1   reaction energy 12 ± 5 kJ/mol